Calculated reactions (gas phase, no zero-point energy; from a machine-learned potential)

O=C(C[N+](=[O:3])[O-:4])[CH:2]=[CH2:1]>>O=C1CN2[O:3][CH:2]1[CH2:1][O:4]2
formed C1–O4, C2–O3
ΔE 2.6 ± 0.6 kcal/mol   activation energy 40.7 ± 0.6 kcal/mol

O=C(C=[CH2:1])C[N+](=O)[O-:2]>>O=[N+]1CC([O-])=C[CH2:1][O:2]1
formed C1–O2
ΔE 41.0 ± 2.1 kcal/mol   activation energy 45.3 ± 2.1 kcal/mol

C=C[C:1](=O)[CH2:2][N+](=O)[O-:3]>>C=C[C:1](=O)[O:3][N+]([O-])=[CH2:2]
broken C1–C2; formed C1–O3
ΔE 8.6 ± 0.6 kcal/mol   activation energy 48.5 ± 0.6 kcal/mol

C=CC(=O)[CH2:1][N+](=O)[O-:2]>>C=CC(=O)/[CH:1]=[N+](/[O-])[OH:2]
broken C1–H3; formed O2–H3
ΔE 2.1 ± 0.6 kcal/mol   activation energy 58.0 ± 0.6 kcal/mol

C=CC(=O)[CH2:1][N+](=O)[O-:2]>>C=CC(=O)/[CH:1]=[N+](\[O-])[OH:2]
broken C1–H3; formed O2–H3
ΔE 8.8 ± 0.6 kcal/mol   activation energy 60.6 ± 0.6 kcal/mol

C=CC(=O)[CH2:1][N+:2]([O-])=[O:3]>>C=CC(=O)[CH2:1][O:3][N:2]=O
broken C1–N2; formed C1–O3
ΔE 1.1 ± 0.6 kcal/mol   activation energy 66.4 ± 0.6 kcal/mol